Lowest calculated barriers found (electronic energies, gas phase; products apart; closed-shell steps only; from a machine-learned potential)

CCSC

| product | reaction energy (kJ/mol) | barrier (kJ/mol) | kind |
|---|---|---|---|
| C=C.CS | 106 ± 1 | 296 ± 2 | loss of ethylene |
| C=S.CC | 105 ± 1 | 321 ± 8 | loss of ethane |
| C.C=CS | 83 ± 1 | 376 ± 8 | loss of methane |
| C.C=[S+][CH2-] | 225 ± 1 | 388 ± 9 | loss of methane |
| CCCS | -5 ± 1 | 442 ± 8 |  |

CC(=O)CCCC(=O)O

| product | reaction energy (kJ/mol) | barrier (kJ/mol) | kind |
|---|---|---|---|
| CC1=CCCC(O)(O)O1 | 60 ± 2 | 198 ± 2 |  |
| C=C(C)O.C=CC(=O)O | 149 ± 2 | 231 ± 2 |  |
| C=C(O)CCCC(=O)O | 47 ± 2 | 289 ± 2 | [1,3] hydrogen shift |
| CC(=O)CCC=C(O)O | 96 ± 2 | 319 ± 2 | [1,3] hydrogen shift |
| CCCC(C)=O.O=C=O | -15 ± 2 | 322 ± 2 | loss of carbon dioxide |
| CC(=O)CCC=C=O.O | 162 ± 2 | 335 ± 2 | loss of water |
| CC(=O)C1CCC1=O.O | 149 ± 2 | 353 ± 2 | loss of water |
| C.O=C=CCCC(=O)O | 114 ± 2 | 378 ± 2 | loss of methane |